Easiest reactions found, calculated (gas phase, electronic energies; reactants and products apart; closed-shell steps only; machine-learned potential)

CCC(C)/C(F)=C(/C)O
- CC[C@H](C)[C@H](F)C(C)=O: barrier 253 ± 3 kJ/mol   ΔE = -52 ± 3 kJ/mol
- C/C=C(\F)C(C)=O.CC: barrier 266 ± 3 kJ/mol   ΔE = 33 ± 3 kJ/mol
- C.CC/C=C(\F)C(C)=O: barrier 275 ± 3 kJ/mol   ΔE = 25 ± 3 kJ/mol
- C/C=C(/F)C(C)=O.CC: barrier 283 ± 3 kJ/mol   ΔE = 42 ± 3 kJ/mol
- C.CC/C=C(/F)C(C)=O: barrier 286 ± 3 kJ/mol   ΔE = 33 ± 3 kJ/mol
- CCC(C)=C=C(C)O.F: barrier 306 ± 3 kJ/mol   ΔE = 91 ± 3 kJ/mol
- C.CCC(C)C(F)=C=O: barrier 396 ± 3 kJ/mol   ΔE = 115 ± 3 kJ/mol
- CC1=C(F)C(C)CC1.O: barrier 460 ± 3 kJ/mol   ΔE = -18 ± 3 kJ/mol


C=C(O)N(/C=C(/C)N)CO
- C/C(N)=C/N=C(\C)O.C=O: barrier 172 ± 3 kJ/mol   ΔE = 14 ± 3 kJ/mol
- C=C([O-])[NH+](/C=C(/C)N)CO: barrier 175 ± 3 kJ/mol   ΔE = 74 ± 3 kJ/mol
- C=C=O.CC(N)/C=N\CO: barrier 221 ± 3 kJ/mol   ΔE = 103 ± 3 kJ/mol
- C=C(O)/N=C\C(C)N.C=O: barrier 237 ± 3 kJ/mol   ΔE = 106 ± 3 kJ/mol
- C=C([O-])/[N+](=C/C(C)N)CO: barrier 258 ± 3 kJ/mol   ΔE = 89 ± 3 kJ/mol


CC(CO)SNO
- CC(S)CO.N=O: barrier 239 ± 2 kJ/mol   ΔE = 87 ± 2 kJ/mol
- C=C(C)SNO.O: barrier 287 ± 2 kJ/mol   ΔE = 37 ± 2 kJ/mol
- C=CCO.ONS: barrier 298 ± 2 kJ/mol   ΔE = 114 ± 2 kJ/mol
- CC(O)CSNO: barrier 312 ± 2 kJ/mol   ΔE = -18 ± 2 kJ/mol
- OCCCSNO: barrier 372 ± 2 kJ/mol   ΔE = -4 ± 2 kJ/mol
- C=O.CCSNO: barrier 392 ± 2 kJ/mol   ΔE = 82 ± 2 kJ/mol


BC1NCCCC12CC2
- BCCC1=CNCCC1: barrier 69 ± 3 kJ/mol   ΔE = -59 ± 3 kJ/mol
- [BH2-]=C[NH2+]CCC=C1CC1: barrier 300 ± 3 kJ/mol   ΔE = 182 ± 3 kJ/mol
- CC[C@]12[BH2-][C@H]1[NH+]=CCC2: barrier 325 ± 9 kJ/mol   ΔE = -7 ± 3 kJ/mol


CN1NC=CC=C1O
- C/N=C(O)/C=C\C=N: barrier 105 ± 2 kJ/mol   ΔE = -72 ± 2 kJ/mol
- C/N=C(O)\C=C/C=N: barrier 113 ± 2 kJ/mol   ΔE = -70 ± 2 kJ/mol
- C[NH+]1NC=CC=C1[O-]: barrier 149 ± 2 kJ/mol   ΔE = 50 ± 3 kJ/mol


N[C@H]1[C@@H]2CO[C@H]12
- C=CC(N)C=O: barrier 153 ± 9 kJ/mol   ΔE = -137 ± 2 kJ/mol
- N=CC1COC1: barrier 258 ± 2 kJ/mol   ΔE = -67 ± 2 kJ/mol
- N=CC1CCO1: barrier 264 ± 2 kJ/mol   ΔE = -79 ± 2 kJ/mol
- N[C@H]1C[C@@H]1C=O: barrier 276 ± 9 kJ/mol   ΔE = -130 ± 2 kJ/mol


C=CCC(N)CN=C
- C=CC.C=NCC=N: barrier 211 ± 2 kJ/mol   ΔE = 81 ± 2 kJ/mol
- C[C@H]1CN=C[C@@H](N)C1: barrier 214 ± 2 kJ/mol   ΔE = -101 ± 2 kJ/mol
- C=C[C@H]1CNC[C@@H]1N: barrier 381 ± 3 kJ/mol   ΔE = -47 ± 2 kJ/mol
- C=N[C@@H]1[C@@H](C)C[C@H]1N: barrier 396 ± 2 kJ/mol   ΔE = -8 ± 2 kJ/mol


C=C/N=C1/SSN=CC1S
- C[C@H]1N=C2SSN=C[C@@H]2S1: barrier 134 ± 3 kJ/mol   ΔE = -104 ± 3 kJ/mol
- C/C=N\C1=C(S)C=NSS1: barrier 203 ± 9 kJ/mol   ΔE = -36 ± 3 kJ/mol
- C=CN=C=S.S=N/C=C\S: barrier 222 ± 3 kJ/mol   ΔE = 129 ± 9 kJ/mol
- C1=NSSC2=NCCSC12: barrier 242 ± 9 kJ/mol   ΔE = -76 ± 3 kJ/mol
- C/C=N\C(=S=S)C(S)C#N: barrier 243 ± 4 kJ/mol   ΔE = -24 ± 3 kJ/mol


N#CO/C(F)=N/C#CN
- N#CO/C(F)=N\[C]C=N: barrier 307 ± 3 kJ/mol   ΔE = 106 ± 3 kJ/mol
- N#COC(F)N=C=C=N: barrier 360 ± 3 kJ/mol   ΔE = 36 ± 3 kJ/mol


CSS[C@](N)(O)[C@H](C)O
- CC(O)C(N)=O.CSS: barrier 110 ± 3 kJ/mol   ΔE = 0 ± 3 kJ/mol
- CSSC(=O)C(C)O.N: barrier 157 ± 3 kJ/mol   ΔE = 20 ± 3 kJ/mol
- CC(O)C(=N)O.CSS: barrier 158 ± 3 kJ/mol   ΔE = 52 ± 3 kJ/mol
- CSSC(=N)C(C)O.O: barrier 263 ± 3 kJ/mol   ΔE = 35 ± 3 kJ/mol
- C=CC(N)(O)SSC.O: barrier 311 ± 3 kJ/mol   ΔE = 66 ± 3 kJ/mol


CC(Br)OC=S.CC1=CC=CC1
- C[C@H](Br)O[C@@H]1S[C@@]2(C)C=C[C@@H]1C2: barrier 53 ± 4 kJ/mol   ΔE = -89 ± 4 kJ/mol
- C=C1CC=C[C@H]1SCO[C@@H](C)Br: barrier 128 ± 4 kJ/mol   ΔE = -30 ± 4 kJ/mol
- CC1=C[C@H](SCO[C@H](C)Br)C=C1: barrier 132 ± 4 kJ/mol   ΔE = -57 ± 4 kJ/mol
- C[C@]1([C@@](C)(Br)OC=S)C=CCC1: barrier 225 ± 4 kJ/mol   ΔE = -68 ± 4 kJ/mol


C=C(O)/N=C/Cl.C=C1NC1(F)F
- CC(O)(CC1=NC1(F)F)/N=C/Cl: barrier 114 ± 4 kJ/mol   ΔE = -145 ± 4 kJ/mol
- C=C1N(C(C)(O)/N=C/Cl)C1(F)F: barrier 126 ± 4 kJ/mol   ΔE = -89 ± 4 kJ/mol
- N=C1CC(O)(/N=C/Cl)CC1(F)F: barrier 161 ± 9 kJ/mol   ΔE = -286 ± 4 kJ/mol